Calculated reactions, lowest barriers found (gas phase, electronic energies; reactants and products apart; closed-shell steps only; from a machine-learned potential)

From OC1=CNC=CC1

| product | barrier (kcal/mol) | reaction energy (kcal/mol) | kind |
|---|---|---|---|
| O=C1CC=CNC1 | 61.8 ± 0.5 | -6.6 ± 0.5 | [1,3] hydrogen shift |
| O[C@@]12C=NC[C@@H]1C2 | 68.7 ± 0.5 | +12.6 ± 0.5 |  |
| OC1=CC[C@@H]2N[C@H]12 | 82.1 ± 2.1 | +15.9 ± 0.5 |  |
| [O-]C1=C[NH+]=CCC1 | 87.2 ± 0.5 | +8.6 ± 0.5 | [1,4] hydrogen shift |
| C/C=C\NC=C=O | 91.8 ± 0.5 | +25.0 ± 0.5 |  |

---

From CC1(C)NC1S

| product | barrier (kcal/mol) | reaction energy (kcal/mol) | kind |
|---|---|---|---|
| CC(C)(N)C=S | 32.2 ± 0.4 | -11.9 ± 0.4 |  |
| CC(C)NC=S | 54.9 ± 0.4 | -23.5 ± 0.4 |  |
| CC(C)(S)C=N | 55.9 ± 2.0 | -14.6 ± 0.4 |  |
| CC1(C)C=N1.S | 64.4 ± 0.4 | +28.8 ± 0.4 | loss of hydrogen sulfide |
| C=C(C)C(N)S | 65.0 ± 0.5 | -8.6 ± 0.4 |  |
| CC(C)/N=C/S | 69.3 ± 0.4 | -12.3 ± 0.4 |  |

---

From CNP1CSNCC1=N

| product | barrier (kcal/mol) | reaction energy (kcal/mol) | kind |
|---|---|---|---|
| CNP1CSN2CC21N | 58.1 ± 0.6 | +19.1 ± 0.7 |  |
| CNP(CS)C(=N)C=N | 70.4 ± 2.1 | +3.2 ± 0.6 |  |
| C/N=P/C(=N)CNSC | 91.0 ± 0.6 | +26.7 ± 0.6 |  |
| CNSCP(C#N)NC | 98.2 ± 0.7 | +3.9 ± 0.6 |  |

---

From C#CCCOC(C)=O.[CH2-][S+](C)C

| product | barrier (kcal/mol) | reaction energy (kcal/mol) | kind |
|---|---|---|---|
| [CH-]=C(CCOC(C)=O)C[S+](C)C | 27.7 ± 0.8 | +0.1 ± 0.8 | addition |

---

From C=C1CCOCC1S

| product | barrier (kcal/mol) | reaction energy (kcal/mol) | kind |
|---|---|---|---|
| C[C@@]12CCOC[C@@H]1S2 | 55.1 ± 0.6 | -3.5 ± 0.6 |  |
| C1C[C@@H]2CS[C@H]2CO1 | 67.9 ± 2.1 | +7.0 ± 0.6 |  |
| C=C1CCSC1CO | 69.5 ± 0.6 | -6.6 ± 0.6 |  |
| C=C(S)C(=C)CCO | 76.6 ± 0.6 | +11.3 ± 0.6 |  |
| C=CC(=C)C(S)CO | 80.2 ± 0.6 | +12.1 ± 0.6 |  |
| C=C(CC=O)C(C)S | 93.7 ± 2.1 | +1.7 ± 0.6 |  |
| C=C(C=S)CCOC | 101.1 ± 0.6 | +18.9 ± 0.6 |  |

---

From CC1=NCCC(O)C1

| product | barrier (kcal/mol) | reaction energy (kcal/mol) | kind |
|---|---|---|---|
| C=C(C)NCCC=O | 53.9 ± 0.6 | +13.7 ± 0.6 |  |
| CC1=NCCC=C1.O | 63.0 ± 0.6 | +11.8 ± 0.6 | loss of water |
| C=C1CC(O)CCN1 | 66.7 ± 0.6 | +5.7 ± 0.6 | [1,3] hydrogen shift |
| C[C@@H]1C[C@]2(O)CCN12 | 84.7 ± 2.1 | +35.6 ± 0.6 |  |
| CC(C)=NCCC=O | 90.3 ± 0.6 | +11.3 ± 0.6 |  |
| CC/N=C(/C)CC=O | 90.6 ± 0.6 | +14.0 ± 0.6 |  |
| CC1=NCCCC1O | 102.2 ± 0.6 | +2.9 ± 0.6 |  |